Calculated relative energies of isomers, kJ/mol (gas phase, electronic energies; best shapes found; ±2 kJ/mol)

CC1(C)CSCC1=N < CCC(C)(C#N)SC < CCC(C)SCC#N < CC/C(C)=C(\N)C=S ≈ CCC1(C)SCC1=N
0, 11, 19, 55, 55